Easiest reactions found, calculated (gas phase, no zero-point energy; relative to separate molecules; machine-learned potential, ±4 kJ/mol)

C=C(F)C#CC.CO[Si]1(O)C=C1
  C=C=C(C(=C)F)[C@H]1C[Si@]1(O)OC   ΔE = -109 kJ/mol, Ea = 119 kJ/mol  (addition)
  CO[Si@]1(O)[C@H]2C(C)=C=C(F)C[C@H]21   ΔE = -107 kJ/mol, Ea = 121 kJ/mol  ([4+2] cycloaddition)
  CC#CC(C)(F)O[Si]1(OC)C=C1   ΔE = -77 kJ/mol, Ea = 214 kJ/mol  (addition)
  C=C(F)/C=C(\C)O[Si]1(OC)C=C1   ΔE = -119 kJ/mol, Ea = 224 kJ/mol  (addition)
  CC#CC(F)CO[Si]1(OC)C=C1   ΔE = -36 kJ/mol, Ea = 264 kJ/mol  (addition)